Isomers, calculated energies in kcal/mol (gas phase, electronic energies; best shapes found; ±0.6 kcal/mol)

| isomer | energy |
|---|---|
| O=C=C1CCC(=O)C1=O | 0.0 |
| O=C=CCC(=C=O)C=O | 18.9 |
| O=C1CCC2=C1OC2=O | 28.5 |
| O=C=C=CCC(=O)C=O | 40.0 |
| O=C1O[C@@]23CC[C@@]12C3=O | 72.9 |

| isomer | energy |
|---|---|
| NC(=O)CC(=O)CO | 0.0 |
| NC(=O)/C=C(/O)CO | 7.7 |
| NC1(O)CC(=O)CO1 | 9.8 |
| NC(=O)C/C(O)=C\O | 10.8 |
| N=C(O)CC(=O)CO | 13.4 |
| [NH3+]/C([O-])=C\C(=O)CO | 20.0 |
| NC1(O)C/C(=C/O)O1 | 36.7 |